Computed reactions and their energies (gas phase, no zero-point energy; products apart; closed-shell steps only; ±2 kJ/mol)

{"reactant": "[BH3-][O+](C)C/C=C\\CCl", "reactions_kj_mol": [{"product": "BOC.C/C=C\\CCl", "reaction_energy": -139}, {"product": "BOC/C=C\\CCl.C", "reaction_energy": -150, "type": "loss of methane"}]}